Loss of hydrogen cyanide: 6 computed examples (electronic energies, gas phase; products apart; closed-shell steps only)

barrier, reaction energy in eV
C#CC(CC#N)c1ccccc1>>C#CC(=C)c1ccccc1.C#N  3.51 ± 0.09  1.09 ± 0.04
C=CS/C(=C/N)CN=C>>C#N.C=CSC(=C)CN  2.31 ± 0.03  0.48 ± 0.03
C[Si](C)(C)/C=C/C#N>>C#C[Si](C)(C)C.C#N  4.57 ± 0.03  1.52 ± 0.02
C1=NC12CS2>>C#N.C=C=S  1.76 ± 0.09  -0.88 ± 0.02
C=NC(C)(C=O)CN>>C#N.C/C(=C\O)CN  2.08 ± 0.03  0.41 ± 0.02
COC(N)CC=N>>C#N.COC(C)N  4.40 ± 0.02  0.34 ± 0.02